Computed barriers and reaction energies (gas phase, electronic energies; closed-shell steps only; machine-learned potential, ±2 kJ/mol)

[O-]/[C:2](F)=[N:1]\CCO[CH3:3] → [O-][C:2]1(F)[NH:1]CCO[CH2:3]1 (rearrangement): broken C3–H4; formed N1–H4, C2–C3; barrier 233 kJ/mol, energy change 29 kJ/mol

CO[CH2:2]C/[N:1]=C(\[O-])F → CO[CH-:2]C[NH:1]C(=O)F ([1,3] hydrogen shift): broken C2–H3; formed N1–H3; barrier 234 kJ/mol, energy change 175 kJ/mol